Hydrogen shift, carried by another molecule, calculated (gas phase, no zero-point energy; reactants and products apart; ±3 kJ/mol)

(barrier, reaction energy; kJ/mol)
Cln1cccn1.O[C]C1=NS1 | Cln1cccn1.O=CC1=NS1 | 16 | -199
CN/N=C/CN.N=C1CC(F)N1 | CN/N=C/CN.NC1=NC(F)C1 | 86 | 7
C/C=C(\F)S.ONCSCCl | CCC(F)=S.ONCSCCl | 160 | -46
C/C(Cl)=C\SS.CP(C)/N=C\S | C/C(Cl)=C\[SH]=S.CP(C)/N=C\S | 183 | 100